Computed reactions, easiest found (electronic energies, gas phase; relative to separate molecules)

# N#CC1CO1.c1ccoc1
* C1=C[C@@H]2O[C@H]1N=C2[C@@H]1CO1, barrier 30.9 ± 0.7 kcal/mol, ΔE 12.8 ± 0.7 kcal/mol
* C1=C[C@@H]2O[C@H]1N=C2[C@H]1CO1, barrier 31.9 ± 0.7 kcal/mol, ΔE 10.0 ± 0.7 kcal/mol
* N#C[C@@]1([C@H]2C=CCO2)CO1, barrier 57.3 ± 0.7 kcal/mol, ΔE -6.3 ± 0.7 kcal/mol
* C(=NC1C=COC1)=C1CO1, barrier 58.9 ± 0.7 kcal/mol, ΔE 38.2 ± 0.7 kcal/mol
* N#C[C@@H]1O[C@@H]1[C@@H]1C=CCO1, barrier 59.5 ± 0.7 kcal/mol, ΔE -6.3 ± 0.7 kcal/mol
* C(=NC1CC=CO1)=C1CO1, barrier 59.8 ± 0.7 kcal/mol, ΔE 34.0 ± 0.7 kcal/mol
* N#C[C@@H]1O[C@H]1[C@H]1C=CCO1, barrier 61.5 ± 0.7 kcal/mol, ΔE -7.6 ± 0.7 kcal/mol

# CC[C@@H]1C2=C[C@H](N)N[C@@H]1O2
* CCC(C=N)C(=O)/C=C/N, barrier 0.8 ± 0.7 kcal/mol, ΔE -79.1 ± 0.7 kcal/mol
* CCC=C=CC(N)NC=O, barrier 21.1 ± 2.1 kcal/mol, ΔE -64.4 ± 0.7 kcal/mol